Reactions found by calculation (gas phase, electronic energies; products apart; closed-shell steps only; machine-learned potential)

reactant: S=C=C[BH:3][CH2:2][CH3:1]
product: S=C=C[BH2:3].[CH2:1]=[CH2:2]
bonds: broken C1–H4, C2–B3; formed B3–H4
reaction energy: +34.5 ± 0.4 kcal/mol
barrier: 37.3 ± 0.4 kcal/mol

reactant: B(C=[C:2]=[S:3])C[CH3:1]
product: B1C=[C:2]([SH:3])[CH2:1]C1
bonds: broken C1–H4; formed C1–C2, S3–H4
reaction energy: -15.5 ± 0.4 kcal/mol
barrier: 56.2 ± 0.5 kcal/mol

reactant: CCB[CH:1]=C=[S:2]
product: CCB[C:1]#C[SH:2]
bonds: broken C1–H3; formed S2–H3
reaction energy: +13.7 ± 0.4 kcal/mol
barrier: 56.5 ± 0.4 kcal/mol

reactant: B/[C:1](C)=C(/C)[CH2:2][O:3][NH2:4]
product: B[CH:1](C)C(C)=[CH2:2].[O:3]=[NH:4]
bonds: broken C2–O3, N4–H5; formed C1–H5
reaction energy: +28.6 ± 0.6 kcal/mol
barrier: 45.5 ± 0.6 kcal/mol

reactant: B/C(C)=C(/C)[CH2:1][O:2][NH2:3]
product: B/C(C)=C(/C)[CH:1]=[O:2].[NH3:3]
bonds: broken C1–H4, O2–N3; formed N3–H4
reaction energy: -36.1 ± 0.6 kcal/mol
barrier: 59.5 ± 2.1 kcal/mol